Lowest calculated barriers found (electronic energies, gas phase; closed-shell steps only)

product, barrier, reaction energy (kcal/mol)

Start: CCC#CC(=N)/C(=C\O)CC
CC/C=C1/OC=C(CC)C1=N	64.7 ± 0.8	-18.3 ± 0.8
CCC#CC(=N)C1(CO)CC1	92.2 ± 2.1	15.7 ± 0.8